Calculated reactions, lowest barriers found (electronic energies, gas phase; products apart; closed-shell steps only; ±1.4 kJ/mol)

Reactions of CC1OCC(=O)CO1

| product | reaction energy (kJ/mol) | barrier (kJ/mol) |
|---|---|---|
| C=COCC(=O)CO | +57 | 276 |
| C=C(O)COC(C)=O | -55 | 285 |
| CC1OC=C(O)CO1 | +33 | 297 |
| O[C@]12CO[C@H](C1)OC2 | +13 | 343 |
| CC=O.O=C1COC1 | +136 | 362 |